Computed reactions and barriers (gas phase, electronic energies; machine-learned potential, ±0.03 eV)

CN(C)[S:1]C1[BH2-][SH+:2]C(O)=C1Cl>>CN(C)[SH+:1]C1[BH2-][S:2]C(O)=C1Cl
broken S2-H3; formed S1-H3
barrier 0.34 eV   ΔE = 0.21 eV

C[N:2](C)SC1C(Cl)=C(O)[SH+:3][BH2-:1]1>>C[N+:2]1(C)SC(/C(Cl)=C(/O)[SH:3])[BH2-:1]1
broken B1-S3; formed B1-N2
barrier 0.43 eV   ΔE = -0.44 eV

CN(C)SC1[BH2-][SH+:2]C([OH:1])=C1Cl>>CN(C)SC1[BH2-][S:2]C([OH2+:1])=C1Cl
broken S2-H3; formed O1-H3
barrier 2.49 eV   ΔE = 1.76 eV